Isomers, calculated energies in kJ/mol (electronic energies, gas phase; best shapes found)

[C-]#[N+]C(=C)OC < C=[C-][N+]#COC < COC12CC1=N2
0, 147 ± 2, 171 ± 2

---

[C-]#[N+]/C=N\C=C\F < N=CN=C=C=CF < F/C=C1\[C]N=CN1 < F/C=C1\C#[N+]C[N-]1 < F/C=C1\C2N=CN12
0, 58 ± 9, 125 ± 9, 183 ± 9, 188 ± 9

---

CS[C@H]1[C@@H](F)CC[Si@H]1C < C=C[C@H](F)C[Si@H](C)SC ≈ CS[C@H]1[C@@H](F)CC[Si@@H]1C < C=C[C@H](F)[C@@H]([SiH2]C)SC
0, 2 ± 3, 2 ± 3, 106 ± 3

---

C[C@H]1C[C@H](O)[C@](C)(O)N1C < CC(C)N(C)C(C)(O)C=O < CC(C)N(C)[C@]1(C)O[C@H]1O
0, 55 ± 3, 125 ± 3

---

ONC1ON=C/C1=C/S < O/N=C/C(C=S)=C\NO < O=N[C@H]1/C(=C\NO)[C@H]1S
0, 15 ± 3, 221 ± 3

---

C=C/N=C(\C)CBr < C=N/C=C(/C)CBr < C[C@]1(CBr)[C@H]2CN21 < CC1(CBr)[C-]2C[NH+]21
0, 5 ± 2, 122 ± 2, 296 ± 2